Addition, calculated barrier and reaction energy (gas phase, no zero-point energy; relative to separate molecules; closed-shell steps only)

barrier, reaction energy in kcal/mol
C=C/C=C/OC.CC(Cl)Br | COC/C=C\CCC(Cl)Br | 64 ± 2 | -14 ± 1
C=CC=C.NC(=O)CCBr | C/C=C\COC(=N)CCBr | 42 ± 1 | 0 ± 1
CC(Br)c1cccs1.Cl | C[C@H](Br)[C@@H]1SC=C[C@H]1Cl | 36 ± 1 | +3 ± 1
BO.CC(Br)C(=O)O | C[C@H](Br)[C@@H](O)OBO | 19 ± 1 | -38 ± 1
C#CCCCBr.C1=CCC=C1 | C#CC[C@H](CBr)[C@@H]1C=CCC1 | 88 ± 1 | -19 ± 1
C=COC.CC(=O)C(C)Br | C=C(O[C@H](C)OC)[C@H](C)Br | 37 ± 1 | -9 ± 1
CC(=O)NCCBr.CC(=O)O | CC(=O)OC(C)(O)NCCBr | 13 ± 1 | +5 ± 1
O=CCCBr.Oc1ccccc1 | O=CC[C@H](Br)[C@H]1C=CCC(O)=C1 | 73 ± 1 | +7 ± 1
BC.CC(Br)c1ccc(F)cc1 | CB[C@@]1(F)C=C[C@H]([C@H](C)Br)C=C1 | 42 ± 1 | +4 ± 1
CONP(C)O.O/C(Cl)=C(/F)Br | CONP(C)O[C@](F)(Br)[C@@H](O)Cl | 59 ± 1 | -27 ± 1
N=C1CC(=O)N1.NC1=CC(Cl)O1 | N[C@H]1O[C@@H](Cl)[C@@H]1NC1=CC(=O)N1 | 60 ± 1 | -8 ± 1
Br.CC(Br)c1ccccc1 | C[C@H](Br)C1=CC=CC[C@H]1Br | 41 ± 1 | +10 ± 1
C=P.CC(Br)CO | CPCC(Br)CO | 71 ± 1 | -27 ± 1
C=CC=C.C=CCCBr | C=CCCC/C=C/CBr | 35 ± 1 | -22 ± 1
N#CCCCBr.NO | ONN[C]CCCBr | 81 ± 1 | +52 ± 1
C#[N+][O-].CC(S)Br | CC(Br)[SH+]/C=N\[O-] | 19 ± 1 | +11 ± 1
C=CC(=C)C.ClCCBr | CC(C)=CCC(Br)CCl | 54 ± 1 | -24 ± 1
C=CO.OCCCCBr | CC(O)OCCCCBr | 47 ± 1 | -24 ± 1
BO.CC(Br)C(=O)O | BOC(O)(O)C(C)Br | 41 ± 1 | +1 ± 1
NC(=O)CCBr.Oc1ccccc1 | N=C(CCBr)OC1(O)C=CC=CC1 | 56 ± 1 | +25 ± 1
BO.CN(C)CCBr | CN(C)C([BH2-][OH2+])CBr | 57 ± 1 | +10 ± 1
C1=CCC=C1.CC(C)Br | CC(C)(Br)C1CC=CC1 | 87 ± 1 | -21 ± 1
BrCCc1cccs1.C#N | N#CC1(CCBr)CC=CS1 | 63 ± 1 | -5 ± 1
CCC[SiH3].N=C1C=COC1 | CCC[SiH2]C1CC(=N)CO1 | 75 ± 1 | -19 ± 1
C/C=N/C(N)=S.ClC1OS1 | C[C@H](/N=C(/N)S)[C@]1(Cl)OS1 | 36 ± 1 | -15 ± 1